Hydrogen shift, carried by another molecule, calculated (electronic energies, gas phase; reactants and products apart; closed-shell steps only; machine-learned potential, ±4 kJ/mol)

barrier, reaction energy in kJ/mol
CC1CCNN1.CC1NC=C1S → CC1CCNN1.C[C@H]1N=C[C@H]1S: 143, -23
FC1=C(S)CC1.OC#CC(F)=S → FC1=C(S)CC1.O=C=CC(F)=S: 94, -155
C#CNSCS.C=CCP(C)O → C=C=NSCS.C=CCP(C)O: 264, -65
C=C1NC(=C=O)S1.COB1C=C1C → CC1=NC(=C=O)S1.COB1C=C1C: 271, -69
CC(=O)SCN.CPC(C)=C=N → CC(=O)SCN.CPC(C)C#N: 165, -98
CC(=O)c1nnc[nH]1.NC(=O)O → CC(=O)c1nnc[nH]1.N=C(O)O: 181, 78